Lowest calculated barriers found (gas phase, electronic energies; products apart; closed-shell steps only; from a machine-learned potential)

reaction, barrier, reaction energy (kJ/mol)
CC(C)C1CCC1(C)C>>C=C(C)C.C=CC(C)C  278 ± 9  89 ± 2
CC(C)C1CCC1(C)C>>C=C(C)CCCC(C)C  279 ± 8  -6 ± 2
CC(C)/N=C/S>>CC(C)NC=S  117 ± 2  -47 ± 2
CC(C)/N=C/S>>C=CC.N=CS  304 ± 2  97 ± 2
CC(C)/N=C/S>>CC(C)N=C=S.[H][H]  324 ± 2  55 ± 2
CC(C)/N=C/S>>CC1CN1CS  372 ± 9  87 ± 2
CC1(C)CNC[C@H]2CO[C@]21F>>C=CCNCC(C)(C)C(=O)F  239 ± 3  -30 ± 3
CC1(C)CNC[C@H]2CO[C@]21F>>C=O.CC1(C)CNCC=C1F  317 ± 3  81 ± 3
CC1(C)CNC[C@H]2CO[C@]21F>>C=NC[C@H]1CO[C@@]1(F)C(C)C  450 ± 3  64 ± 3
CO/C=N\C(N)SC>>C=S.COC/N=C/N  164 ± 2  101 ± 2
CO/C=N\C(N)SC>>CO/C=N\C=N.CS  172 ± 2  73 ± 2
CO/C=N\C(N)SC>>COC=N.CSC=N  259 ± 2  30 ± 2
CO/C=N\C(N)SC>>C.CS/C(N)=N\C=O  282 ± 2  -53 ± 2
CO/C=N\C(N)SC>>CSC.N/C=N\C=O  282 ± 2  -47 ± 2
C=C/N=C(\C)CSN>>C=C(CSN)/N=C\C  188 ± 2  19 ± 2
C=C/N=C(\C)CSN>>CC1(CSN)CC=N1  196 ± 2  24 ± 2
C=C/N=C(\C)CSN>>C=C/N=C(\C)C=S.N  210 ± 2  35 ± 2
C=C/N=C(\C)CSN>>C=CN/C(C)=C/SN  254 ± 2  10 ± 2
C=C/N=C(\C)CSN>>C=C(CSN)/N=C/C  266 ± 2  4 ± 2
C=NCC(=N)C(C)S>>C=NC[C@]1(N)S[C@H]1C  119 ± 2  -4 ± 2
C=NCC(=N)C(C)S>>CC1SCNCC1=N  158 ± 3  -61 ± 2
C=NCC(=N)C(C)S>>C#N.C=C(N)C(C)S  213 ± 2  14 ± 2
C=NCC(=N)C(C)S>>C=NC/C(N)=C(/C)S  275 ± 2  9 ± 2
C=NCC(=N)C(C)S>>C=CC(=N)CN=C.S  287 ± 9  93 ± 2
C=NCC(=N)C(C)S>>C=NC.CC1SC1=N  315 ± 2  116 ± 2
O=C(C=S)C1C=C1[SiH3]>>O/C(C=S)=C\C=C=[SiH2]  177 ± 2  -18 ± 2
O=C(C=S)C1C=C1[SiH3]>>S/C=C1\O[SiH2]C2=CC21  188 ± 2  -107 ± 2
O=C(C=S)C1C=C1[SiH3]>>O=C1C[SH+][SiH-]C2=CC12  197 ± 2  8 ± 2
O=C(C=S)C1C=C1[SiH3]>>O/C(C=S)=C/C=C=[SiH2]  203 ± 2  -6 ± 2
O=C(C=S)C1C=C1[SiH3]>>S/C=C1/O[SiH2]C2=CC21  239 ± 2  -102 ± 2
O=C(C=S)C1C=C1[SiH3]>>OC(=C=S)C1C=C1[SiH3]  271 ± 9  77 ± 2
O=C(C=S)C1C=C1[SiH3]>>[SiH3][C@]12OC3=CS[C@H]1[C@@H]32  286 ± 2  217 ± 9
C=C(CNO)NCF>>C=NC(=C)CNO.F  216 ± 3  78 ± 2
C=C(CNO)NCF>>C=C(C=N)NCF.O  261 ± 2  -124 ± 2
C=C(CNO)NCF>>C/C(CNO)=N/CF  286 ± 2  12 ± 2